Computed barriers and reaction energies (gas phase, electronic energies; products apart)

CC/[C:1](=[N:2]\[F:3])[P:4](C)C → CC/[C:1](=[N:2]\[P:4](C)C)[F:3] (rearrangement): broken C1–P4, N2–F3; formed C1–F3, N2–P4; barrier 1.73 ± 0.02 eV, ΔE = -2.07 ± 0.02 eV

CP(C)/C([CH2:1]C)=[N:2]/[F:3] → CP(C)C1=[N:2][CH:1]1C.[FH:3] (loss of hydrogen fluoride): broken C1–H4, N2–F3; formed C1–N2, F3–H4; barrier 3.04 ± 0.09 eV, ΔE = -0.19 ± 0.02 eV

CP(C)/[C:2]([CH2:1]C)=[N:3]/[F:4] → CP(C)[C:2]#[N:3].C[CH2:1][F:4] (fragmentation): broken C1–C2, N3–F4; formed C1–F4; barrier 3.29 ± 0.03 eV, ΔE = -1.38 ± 0.02 eV


N[C@H]1C=N[C@H:1]2[O:2][C@:3]1(N)[C@H:4]2O → NC(/C=N\[CH:1]=[O:2])/[C:3](N)=[CH:4]\O (rearrangement): broken C1–C4, O2–C3; barrier 1.56 ± 0.03 eV, ΔE = +0.14 ± 0.03 eV

N[C@H]1C=N[C@H:1]2[O:2][C@:3]1(N)[C@H:4]2O → NC(/C=N\[CH:1]=[CH:4]/O)[C:3](N)=[O:2] (rearrangement): broken C1–O2, C3–C4; barrier 2.09 ± 0.03 eV, ΔE = -0.75 ± 0.03 eV

N[C@H]1C=N[C@H:1]2O[C@]1(N)[C@H:2]2[OH:3] → N[C@H]1C=N[CH2:1]O[C@]1(N)[CH:2]=[O:3] (rearrangement): broken C1–C2, O3–H4; formed C1–H4; barrier 3.40 ± 0.03 eV, ΔE = -0.26 ± 0.03 eV

N[C@H]1C=N[C@H]2O[C@:1]1(N)[C@H:2]2[OH:3] → N[C@H]1C=N[C@H]([CH:2]=[O:3])O[C@H:1]1N (rearrangement): broken C1–C2, O3–H4; formed C1–H4; barrier 3.67 ± 0.03 eV, ΔE = -0.10 ± 0.03 eV